Substituent effects on [R]C=CC#N with hydrogen sulfide (addition), calculated (electronic energies, gas phase; relative to separate molecules; lowest routes found; from a machine-learned potential, ±3 kJ/mol)

R = methylsulfonyl: CS(=O)(=O)/C=C\C#N.S → CS(=O)(=O)C(S)C=C=N

barrier, reaction energy (kJ/mol)
methylthio: 211, +35
hydroxy: 220, +51
carboxy: 206, +21
methylsulfonyl: 169, -11
trifluoromethyl: 190, +6
phenyl: 215, +43